Substituent effects on [R]c1ccccn1 with methoxide (hydrogen transfer between molecules), computed (gas phase, no zero-point energy; relative to the pair in contact; products in contact; lowest routes found; machine-learned potential, ±0.7 kcal/mol)

R = ethyl: CCc1ccccn1.C[O-] → CCC1=C=CC=C[N-]1.CO

| R | barrier (kcal/mol) | reaction energy (kcal/mol) |
|---|---|---|
| trifluoromethoxy | 1.4 | -1.6 |
| fluoro | 4.1 | +1.9 |
| trifluoromethyl | 4.8 | +2.4 |
| methylthio | 5.3 | +3.4 |
| propynyl | 6.0 | +4.9 |
| chloromethyl | 6.7 | +5.6 |
| propargyl | 7.5 | +7.0 |
| vinyl | 7.7 | +7.2 |
| ethyl | 7.9 | +7.4 |